Computed reactions, easiest found (gas phase, no zero-point energy; relative to separate molecules; ±0.9 kcal/mol)

{
 "reactant": "C=C(F)N=C=O.CC(P)C1=COO1",
 "reactions_kcal_mol": [
  {
   "product": "C/C(F)=N\\C(=O)C1=C(C(C)P)OO1",
   "reaction_energy": -25.7,
   "barrier": 31.4,
   "type": "addition"
  }
 ]
}